Computed reactant, transition state and product (gas phase, electronic energies; from a machine-learned potential, ±1.3 kcal/mol)

CC[C@@H]1O[C@H]1CN → CCC(C=O)CN

18
reactant, positions in Å
C -1.0 2.0 1.9
C -0.1 0.8 1.5
C -0.2 0.4 0.0
O -1.5 -0.2 -0.4
C -0.2 -0.9 -0.5
C 0.2 -1.3 -1.8
N 1.7 -1.6 -1.9
H -0.7 2.9 1.3
H -2.0 1.8 1.6
H -0.9 2.2 2.9
H 0.9 1.0 1.8
H -0.4 -0.1 2.1
H 0.1 1.2 -0.6
H -0.1 -1.7 0.3
H -0.3 -2.1 -2.2
H 0.1 -0.4 -2.5
H 2.2 -0.9 -1.5
H 1.8 -2.5 -1.4

18
transition state, 58.7 kcal/mol above the reactant
C -0.9 2.0 1.4
C -0.0 0.8 1.7
C 0.5 0.0 0.5
O -1.6 -1.0 0.2
C -0.3 -1.1 -0.1
C -0.1 -1.0 -1.7
N 1.3 -1.2 -2.1
H -0.4 2.7 0.7
H -1.8 1.6 0.8
H -1.2 2.5 2.3
H 0.8 1.1 2.3
H -0.6 0.1 2.3
H 1.2 0.6 -0.1
H 0.2 -2.1 0.2
H -0.7 -1.8 -2.1
H -0.5 -0.1 -2.0
H 1.9 -0.4 -1.8
H 1.7 -2.1 -1.8

18
product, -17.4 kcal/mol relative to the reactant
C -1.0 1.4 0.8
C 0.1 0.4 1.2
C 0.2 -0.7 0.2
O -1.9 -1.6 1.1
C -1.0 -1.7 0.3
C 0.4 -0.3 -1.3
N 1.6 0.5 -1.5
H -0.7 2.0 -0.1
H -2.0 1.0 0.7
H -1.1 2.2 1.6
H 1.1 0.9 1.3
H -0.1 0.0 2.2
H 1.1 -1.4 0.5
H -1.0 -2.5 -0.5
H 0.5 -1.2 -1.9
H -0.5 0.2 -1.6
H 1.5 1.4 -1.0
H 2.4 0.0 -1.2

Bond lengths, start to saddle to product (Å; atoms in order): C3-O4 1.44, 2.30, 2.41; C5-C6 1.50, 1.62, 2.48; C3-C6 2.59, 2.49, 1.54